Computed reactions, easiest found (electronic energies, gas phase; reactants and products apart; closed-shell steps only; machine-learned potential)

From C/C=C/C(N)CS
* CC[C@H]1SC[C@@H]1N, barrier 2.38 ± 0.09 eV, ΔE = -0.19 ± 0.02 eV
* CC[C@H]1SC[C@H]1N, barrier 2.56 ± 0.09 eV, ΔE = -0.16 ± 0.02 eV
* C/C=C/C=C/S.N, barrier 2.81 ± 0.02 eV, ΔE = +0.46 ± 0.02 eV  (loss of ammonia)
* C/C=C/CN.C=S, barrier 3.25 ± 0.02 eV, ΔE = +1.27 ± 0.02 eV
* C/C=[C-]/C([NH3+])CS, barrier 3.28 ± 0.02 eV, ΔE = +3.16 ± 0.02 eV  ([1,3] hydrogen shift)
* C=C(N)/C=C/C.S, barrier 3.31 ± 0.02 eV, ΔE = +0.51 ± 0.02 eV  (loss of hydrogen sulfide)
* C/C=C/C=N.[CH2-][SH2+], barrier 3.38 ± 0.02 eV, ΔE = +3.48 ± 0.02 eV
* CC[C@H]1N[C@@H]1CS, barrier 3.47 ± 0.02 eV, ΔE = +0.45 ± 0.02 eV

From C=CC(=S)CC.C=NC(=O)O
* C=C/C(=C/C)SCNC(=O)O, barrier 0.72 ± 0.03 eV, ΔE = -1.36 ± 0.03 eV  (addition)
* C=CC1(CC)CN=C(O)OS1, barrier 1.17 ± 0.03 eV, ΔE = -0.25 ± 0.03 eV  ([4+2] cycloaddition)
* C=CC(=S)CCCN=C(O)O, barrier 2.17 ± 0.03 eV, ΔE = -0.55 ± 0.03 eV  (addition)

From C#CC/C(=N/C)c1ccco1
* C=NC1(c2ccco2)CC1=C, barrier 2.36 ± 0.03 eV, ΔE = +0.32 ± 0.03 eV
* C#CCC(=C=C/C=C\O)N=C, barrier 4.14 ± 0.09 eV, ΔE = +1.65 ± 0.03 eV
* C/N=C1/C=C=CC12CC=CO2, barrier 4.58 ± 0.09 eV, ΔE = +1.99 ± 0.03 eV

From C=C=NC(=N)Cl.N[C@@H]1[C@@H]2C(=O)[C@H]12
* C=C1N=C(Cl)NC(=O)[C@H]2[C@@H](N)[C@H]12, barrier 1.64 ± 0.04 eV, ΔE = -2.87 ± 0.04 eV

From CO[C@H](C#CO)C[C@@H](C)O
* C=O.CC(O)CC=C=CO, barrier 1.97 ± 0.02 eV, ΔE = +0.22 ± 0.02 eV  (loss of formaldehyde)
* CO[C@H](C=C=O)C[C@@H](C)O, barrier 2.76 ± 0.02 eV, ΔE = -1.35 ± 0.02 eV
* CO[C@@H]1C=C(O)O[C@H](C)C1, barrier 3.00 ± 0.02 eV, ΔE = -1.83 ± 0.02 eV
* C=CCC(C#CO)OC.O, barrier 3.17 ± 0.02 eV, ΔE = +0.76 ± 0.02 eV  (loss of water)
* C/C=C/C(C#CO)OC.O, barrier 3.18 ± 0.02 eV, ΔE = +0.75 ± 0.02 eV  (loss of water)
* C.COC(C#CO)CC=O, barrier 3.97 ± 0.02 eV, ΔE = +0.63 ± 0.02 eV  (loss of methane)

From CP(S)C(F)/C(C#CN)=N\N
* CP(S)/C=C(\C#CN)N=N.F, barrier 1.29 ± 0.03 eV, ΔE = +0.60 ± 0.03 eV  (loss of hydrogen fluoride)
* CP1S[C@H]([C]N)/C(=N/N)[C@H]1F, barrier 1.51 ± 0.04 eV, ΔE = -0.04 ± 0.03 eV
* CP1SC(=C\N)/C(=N/N)C1F, barrier 1.85 ± 0.09 eV, ΔE = -1.74 ± 0.03 eV
* CP(S)C(F)C(=C=C=N)NN, barrier 2.09 ± 0.03 eV, ΔE = +0.11 ± 0.03 eV  ([1,5] hydrogen shift)
* CP(S)C(F)C(=C=C[NH-])N=[NH2+], barrier 3.07 ± 0.03 eV, ΔE = +1.64 ± 0.09 eV  ([1,2] hydrogen shift)

From C=C(C)OC(=O)C(C)F
* C#CC.CC(F)C(=O)O, barrier 2.49 ± 0.03 eV, ΔE = +1.16 ± 0.03 eV
* C=C=C.CC(F)C(=O)O, barrier 2.60 ± 0.03 eV, ΔE = +1.22 ± 0.03 eV
* CC(C)=O.CC(F)=C=O, barrier 2.78 ± 0.03 eV, ΔE = +1.50 ± 0.03 eV  (loss of acetone)
* C=CC(=O)OC(=C)C.F, barrier 2.82 ± 0.03 eV, ΔE = +0.49 ± 0.03 eV  (loss of hydrogen fluoride)
* C=C(C)O/C(O)=C(/C)F, barrier 3.35 ± 0.03 eV, ΔE = +1.06 ± 0.03 eV  ([1,3] hydrogen shift)
* C=C1CO[C@H]([C@H](C)F)O1, barrier 3.88 ± 0.09 eV, ΔE = +0.60 ± 0.03 eV

From CS[C@H](F)[C@](C)(S)C=O
* CS[C@H](F)[C@]1(C)S[C@@H]1O, barrier 1.61 ± 0.03 eV, ΔE = +0.15 ± 0.03 eV
* CS[C@H](F)[C@]1(C)S[C@H]1O, barrier 1.74 ± 0.03 eV, ΔE = +0.17 ± 0.03 eV
* CS/C=C(\C)S.O=CF, barrier 2.31 ± 0.03 eV, ΔE = +0.33 ± 0.03 eV
* C[S+]1OCC(C)([S-])C1F, barrier 3.09 ± 0.09 eV, ΔE = +2.30 ± 0.03 eV
* C=O.CSC(F)C(C)=S, barrier 3.22 ± 0.03 eV, ΔE = +1.18 ± 0.03 eV  (loss of formaldehyde)

From C/N=C/CC1CCC1
* CN/C=C/C1CCC1, barrier 3.02 ± 0.02 eV, ΔE = +0.13 ± 0.02 eV  ([1,3] hydrogen shift)
* C=C(CC)C/C=N/C, barrier 3.42 ± 0.09 eV, ΔE = -0.23 ± 0.02 eV
* CN[C@H]1C[C@@H]2C[C@H]1C2, barrier 3.99 ± 0.03 eV, ΔE = -0.13 ± 0.03 eV

From CC/C=N\CC.O=NC(O)F
* CCNC(CC)[OH+]/N=C(\[O-])F, barrier 0.77 ± 0.03 eV, ΔE = -1.07 ± 0.03 eV

From C/N=C(/COC)c1ccc(Cl)cc1
* C=N/C(COC)=C1/C=CC(Cl)=CC1, barrier 2.21 ± 0.04 eV, ΔE = +1.25 ± 0.04 eV  ([1,5] hydrogen shift)
* C=C(NC)c1ccc(Cl)cc1.C=O, barrier 2.31 ± 0.04 eV, ΔE = +0.31 ± 0.04 eV  (loss of formaldehyde)
* C=N[C@]1(COC)[C@H]2C=C(Cl)C=C[C@H]21, barrier 3.06 ± 0.10 eV, ΔE = +1.54 ± 0.04 eV

From B[C@H]1CCN(SC)[C@@H]1C
* CSN1CCCBC1C, barrier 1.81 ± 0.03 eV, ΔE = -0.47 ± 0.03 eV
* [BH2-]=C1CC[NH+](SC)C1C, barrier 2.06 ± 0.03 eV, ΔE = +1.40 ± 0.03 eV  (hydrogen shift)